Easiest reactions found, calculated (gas phase, no zero-point energy; products apart; closed-shell steps only; machine-learned potential, ±3 kJ/mol)

reaction, reaction energy, barrier (kJ/mol)
CC(N)CP(N)C(C)C >> CC(C)=PCC(C)N.N  118  280
CC(N)CP(N)C(C)C >> CC(N)CP=N.CCC  113  357
CC(N)CP(N)C(C)C >> CC(C)P(C)N.CC=N  74  430
CC(N)CP(N)C(C)C >> CC(C)NP(N)C(C)C  -29  444